Computed reactions and their energies (gas phase, electronic energies; relative to separate molecules; closed-shell steps only; machine-learned potential, ±0.04 eV)

{
 "reactant": "C#CC(Cc1ccc(OC)cc1)C(=O)[O-]",
 "reactions_ev": [
  {
   "product": "COc1ccc(CC2[C-]=COC2=O)cc1",
   "reaction_energy": 0.89,
   "type": "ring closure (ring of 5)"
  },
  {
   "product": "C#C/C(Cc1ccc(OC)cc1)=C(/[O-])O",
   "reaction_energy": 0.4,
   "type": "[1,3] hydrogen shift"
  }
 ]
}
{
 "reactant": "CC(C#N)CP.CC1BOSC1",
 "reactions_ev": [
  {
   "product": "C[C@@H](/C=N/B1OSC[C@@H]1C)CP",
   "reaction_energy": -1.19,
   "type": "addition"
  },
  {
   "product": "C[C@@H]1CSOBN=C1[C@@H](C)CP",
   "reaction_energy": -0.88
  },
  {
   "product": "CC1CSO[BH-]1C1=[NH+]PCC1C",
   "reaction_energy": -0.46
  }
 ]
}
{
 "reactant": "C#C[C@H]1[C@H]2O[C@@H]12.CNCP(C)O",
 "reactions_ev": [
  {
   "product": "C=C(OP(C)CNC)[C@@H]1[C@@H]2O[C@@H]21",
   "reaction_energy": -1.31,
   "type": "addition"
  },
  {
   "product": "C=C([C@@H]1[C@@H]2O[C@@H]21)N(C)CP(C)O",
   "reaction_energy": -1.59,
   "type": "addition"
  }
 ]
}